Computed reactant, transition state and product (gas phase, electronic energies; machine-learned potential, ±0.6 kcal/mol)

C=C=C=C(N)NC(C)C → CC#C/C(N)=N/C(C)C ([1,5] hydrogen shift)

Reactant (Å):
C -2.3 -0.7 2.5
C -1.1 -0.6 1.9
C -0.0 -0.5 1.3
C 1.1 -0.5 0.6
N 2.3 -0.9 1.3
N 1.4 -0.1 -0.7
C 0.4 0.5 -1.5
C -0.7 -0.5 -1.9
C -0.2 1.8 -0.9
H -2.4 -1.2 3.4
H -3.2 -0.2 2.0
H 2.1 -1.3 2.2
H 2.9 -1.6 0.7
H 2.3 0.4 -0.7
H 0.9 0.8 -2.4
H -1.4 -0.0 -2.6
H -1.3 -0.7 -1.0
H -0.3 -1.4 -2.3
H -0.9 2.3 -1.7
H 0.6 2.5 -0.7
H -0.7 1.7 -0.0

Transition state (Å), 38.6 kcal/mol above it:
C 1.3 1.5 2.3
C 0.6 0.4 2.8
C -0.0 -0.7 2.6
C -0.2 -0.9 1.1
N -0.9 -2.0 0.9
N 0.3 -0.0 0.3
C 0.3 0.1 -1.1
C -0.4 -1.0 -1.9
C -0.3 1.4 -1.5
H 0.8 2.5 2.5
H 2.4 1.6 2.4
H -1.2 -2.3 -0.1
H -1.3 -2.5 1.7
H 0.9 0.9 1.1
H 1.3 0.1 -1.4
H -1.5 -1.0 -1.7
H -0.3 -0.8 -3.0
H 0.0 -2.0 -1.7
H -1.3 1.5 -1.2
H 0.2 2.2 -0.9
H -0.2 1.6 -2.6

Product (Å), at -9.8 kcal/mol:
C 1.5 1.7 3.9
C 1.0 1.0 2.7
C 0.6 0.5 1.7
C 0.2 -0.3 0.6
N -0.5 -1.5 0.9
N 0.4 0.3 -0.6
C 0.0 -0.3 -1.9
C -0.8 -1.6 -2.0
C -0.7 0.9 -2.6
H 0.7 2.0 4.6
H 2.2 1.1 4.5
H -1.1 -1.8 0.3
H -0.8 -1.5 1.9
H 2.0 2.6 3.7
H 1.0 -0.4 -2.4
H -1.8 -1.4 -1.6
H -0.9 -1.8 -3.1
H -0.3 -2.4 -1.5
H -1.6 1.1 -2.2
H -0.1 1.8 -2.6
H -0.8 0.6 -3.7

Changing bonds at start, saddle and product (Å; atoms numbered as listed): N6–H14 1.01, 1.39, 5.11; C1–H14 5.70, 1.40, 1.09


NC(=O)NC1CC1 → N/C(O)=N\C1CC1 ([1,3] hydrogen shift)

Reactant (Å):
N -1.2 -1.6 -0.6
C -0.3 -1.0 -1.5
O -0.3 -1.4 -2.7
N 0.5 -0.1 -1.0
C 0.6 0.1 0.4
C -0.4 0.9 1.2
C 1.0 1.5 0.9
H -2.0 -2.1 -1.1
H -1.5 -1.1 0.2
H 1.3 0.1 -1.6
H 1.1 -0.7 1.0
H -1.2 1.3 0.6
H -0.6 0.7 2.2
H 1.7 1.6 1.7
H 1.1 2.2 0.1

Transition state (Å), 45.8 kcal/mol above it:
N -0.0 -1.4 -1.7
C -1.0 -1.2 -0.8
O -2.2 -1.6 -0.8
N -0.9 -0.5 0.4
C 0.4 -0.0 0.9
C 0.3 1.4 1.5
C 1.0 1.1 0.2
H -0.4 -1.7 -2.6
H 0.8 -0.8 -1.7
H -2.1 -1.0 0.3
H 1.0 -0.7 1.4
H -0.6 1.9 1.5
H 0.9 1.6 2.4
H 2.1 1.2 0.2
H 0.5 1.5 -0.7

Product (Å), at 14.9 kcal/mol:
N 0.0 -1.5 -1.4
C -1.0 -1.1 -0.5
O -2.2 -1.6 -0.9
N -0.9 -0.4 0.5
C 0.4 0.1 0.8
C 0.5 1.4 1.5
C 1.0 1.2 0.1
H -0.2 -1.9 -2.3
H 0.9 -0.9 -1.3
H -2.8 -1.4 -0.3
H 1.1 -0.7 1.2
H -0.4 2.0 1.6
H 1.2 1.6 2.3
H 2.0 1.3 -0.1
H 0.4 1.7 -0.7

Bond lengths, start to saddle to product (Å; atoms in order): N4–H10 1.01, 1.34, 2.25; O3–H10 2.42, 1.30, 0.96